Isomers by computed energy, kcal/mol (gas phase, electronic energies; best shapes found; ±0.6 kcal/mol)

| isomer | energy |
|---|---|
| C[C@@H](O)[C@@]1(C)CPOCO1 | 0.0 |
| C[C@@H](O)[C@@](C)(CP)OC=O | 4.5 |
| CO[C@](C)(CP=O)[C@@H](C)O | 4.6 |

| isomer | energy |
|---|---|
| C=C(Br)[Si](C)(O)CC | 0.0 |
| CC[Si@@]1(C)O[C@]1(C)Br | 27.6 |
| CC[Si@@]1(C)O[C@@]1(C)Br | 27.8 |